Computed reactions, easiest found (electronic energies, gas phase; reactants and products apart)

reaction, barrier, reaction energy (kJ/mol)
CC#CC1=C(C)C1C=O>>CC#CC1=CC1C.[C-]#[O+]  218 ± 2  36 ± 2
CC#CC1=C(C)C1C=O>>C=C1C(=C=CC)C1C=O  236 ± 2  18 ± 2
CC#CC1=C(C)C1C=O>>CC1=C=C2[C@H]3[C@@H](O1)[C@@]23C  267 ± 2  232 ± 2
CO[C@](C)(O)[C@H](C)CSN=N>>CO[C@](C)(O)[C@H](C)CS.N#N  118 ± 3  -224 ± 3
CO[C@](C)(O)[C@H](C)CSN=N>>CC(=O)C(C)CSN=N.CO  192 ± 3  45 ± 3
CO[C@](C)(O)[C@H](C)CSN=N>>C=C(OC)C(C)CSN=N.O  275 ± 3  72 ± 3
CO[C@](C)(O)[C@H](C)CSN=N>>C=C(O)C(C)CSN=N.CO  285 ± 3  91 ± 3
CO[C@](C)(O)[C@H](C)CSN=N>>CO/C(C)=C(\C)CSN=N.O  293 ± 3  84 ± 3
CO[C@](C)(O)[C@H](C)CSN=N>>C.COC(=O)C(C)CSN=N  343 ± 3  -17 ± 3
C=CF.CCC(C)=O>>C/C=C(/C)OC(C)F  167 ± 2  -57 ± 2
C=CF.CCC(C)=O>>C=C(CC)OC(C)F  176 ± 2  -59 ± 2
C=CF.CCC(C)=O>>C/C=C(\C)OCCF  199 ± 2  -12 ± 2
C=CF.CCC(C)=O>>C=C(CC)OCCF  205 ± 2  -14 ± 2
C=CF.CCC(C)=O>>CC[C@]1(C)OC[C@H]1F  275 ± 2  -15 ± 2
N=C=C1CN1.S=C=C1CS1>>N=C1[C@]2(CN2)C(=S)[C@]12CS2  34 ± 3  -263 ± 3
N=C=C1CN1.S=C=C1CS1>>N#C[C@]1(C(=S)[C@@H]2CS2)CN1  65 ± 3  -336 ± 3
N=C=C1CN1.S=C=C1CS1>>[NH+]#CC1(CC([S-])=C=S)CN1  77 ± 3  -86 ± 9
N=C=C1CN1.S=C=C1CS1>>S=C1CN/C(=C2/CN2)C1=S  82 ± 3  -273 ± 3